Loss of hydrogen sulfide, calculated reaction energy (gas phase, no zero-point energy; products apart; closed-shell steps only; machine-learned potential, ±0.6 kcal/mol)

(reaction energy; kcal/mol)
CCNC(C)(S)C#N>>CC/N=C(\C)C#N.S  14
CC(=S)CC(C)S>>C=CCC(C)=S.S  23
CN1SNCOC1(C)S>>C=C1OCNSN1C.S  24
CNC(F)(S)C(C)C>>C/N=C(\F)C(C)C.S  11
C=CC(C)(F)CSS>>C=CC(C)(F)C=S.S  25
COC1(S)C=CCC1>>COC1=CC=CC1.S  15